Loss of hydrogen bromide: 6 computed examples (gas phase, electronic energies; products apart; closed-shell steps only; ±0.6 kcal/mol)

(reaction energy, barrier; kcal/mol)
C[C@H](Br)[C@H](F)/C(Cl)=C(\S)NO>>Br.C/C=C(F)/C(Cl)=C(\S)NO  +19.2  61.2
O=NC1=CCSN1Br>>Br.O=Nc1ccsn1  -33.0  19.7
CO[C@H]1C=N[C@](F)(Br)C1>>Br.COC1=CN=C(F)C1  +12.5  35.1
C=C(C)CC(Cl)(Br)CO>>Br.C=C(C)/C=C(\Cl)CO  +16.9  54.0
C#CC(C)=C=C(Br)CC>>Br.C#CC(=C)C#CCC  +19.6  43.0
N=C[C@H](CBr)[C@@H]1C[C@@H]1O>>Br.C=C(C=N)[C@@H]1C[C@@H]1O  +19.1  56.9